Computed reactions, easiest found (electronic energies, gas phase; reactants and products apart; closed-shell steps only; from a machine-learned potential)

product, reaction energy, barrier (kJ/mol)

From C[C@@H]1O[Si@@]1(N)O.NOCCCO
CC(NOCCCO)[Si](N)(O)O	-221 ± 4	110 ± 4
CC[Si](N)(O)O.NOCCC=O	-180 ± 4	128 ± 4

From C=CCC(O)S.OC(O)C1=CC1
OC(O)[C@@H]1C[C@H]1C/C=C/[C@@H](O)S	-219 ± 4	102 ± 4
C[C@@H](C[C@H](O)S)[C@H]1CC1=C(O)O	-188 ± 4	150 ± 4

From O=C=C1O[C@@]2(F)C[C@@H]12
C=C(F)C=C=O.[C-]#[O+]	-214 ± 2	166 ± 9
O=C=C1C=C(CF)O1	-38 ± 2	235 ± 9

From CC1(C#N)C=CCCC1
C#N.CC1=CC=CCC1	+110 ± 3	254 ± 3
C[C@@]12CCC=C[C@@H]1C2=N	+149 ± 3	281 ± 3
C.N#CC1=CC=CCC1	+68 ± 3	328 ± 3
C=CC/C=C\C(C)=C=N	+198 ± 3	340 ± 3
C[C@@]12[C]N[C@@H](CC=C1)C2	+169 ± 3	387 ± 3
C=CCC(C)(C#N)C=C	+101 ± 3	400 ± 3

From C=C(C#CF)C1C=NC1
C=N/C=C/C(=C)C#CF	-42 ± 3	125 ± 3
C#N.C=CC(=C)C#CF	-17 ± 3	224 ± 9
[C-]#[N+]C/C=C(/C)C#CF	-42 ± 3	292 ± 3
FC#C[C@@H]1C[C@H]2N=C[C@@H]12	+28 ± 3	327 ± 3

From CC[C@@](O)(OC)[C@@H](C)N
CCC(=O)C(C)N.CO	+62 ± 3	204 ± 3
C.CCC(O)(C=N)OC	+85 ± 3	400 ± 9

From CC(N)C(=N)O.CCCC1=CS1
CCC[C@@]1(NC(=O)[C@H](C)N)CS1	-249 ± 4	88 ± 4
CCC/C(S)=C\OC(=N)C(C)N	-164 ± 4	176 ± 4

From CN1OC(=C=C=C(O)S)C1=O
C/N=C(\[O-])C(=O)C#CC(O)=[SH+]	+7 ± 9	93 ± 9
CN1OC(C#CC(O)=S)C1=O	-72 ± 3	140 ± 3
CN1OC(C#CC(=O)S)C1=O	-74 ± 3	170 ± 3
CN1OC(=C=C=C=O)C1=O.S	+63 ± 3	209 ± 3
C=NOC(=C=C=C(O)S)C=O	+4 ± 3	294 ± 3